Lowest calculated barriers found (gas phase, electronic energies; reactants and products apart; closed-shell steps only; from a machine-learned potential)

Start: CN1CCC2(C1)NCCO2
1. CN1CC/C(=N/CCO)C1; ΔE = 4 ± 1 kcal/mol; barrier 55 ± 1 kcal/mol
2. CN1C=C(OCCN)CC1; ΔE = 13 ± 1 kcal/mol; barrier 72 ± 1 kcal/mol
3. CN1C=C(NCCO)CC1; ΔE = 10 ± 1 kcal/mol; barrier 72 ± 1 kcal/mol
4. CN1CC=C(OCCN)C1; ΔE = 15 ± 1 kcal/mol; barrier 75 ± 1 kcal/mol
5. CN(C)CCC1=NCCO1; ΔE = 1 ± 1 kcal/mol; barrier 82 ± 1 kcal/mol
6. CCN(C)CC1=NCCO1; ΔE = 3 ± 1 kcal/mol; barrier 84 ± 1 kcal/mol
7. C=CNC1(O)CCN(C)C1; ΔE = 4 ± 1 kcal/mol; barrier 86 ± 1 kcal/mol
8. CN1C[C@@H]2NCCO[C@@H]2C1; ΔE = 4 ± 1 kcal/mol; barrier 89 ± 1 kcal/mol
9. CN(C)C/C=C1/NCCO1; ΔE = 14 ± 1 kcal/mol; barrier 101 ± 1 kcal/mol

---

Start: CC/C=N/C(C)CN(C)S
1. C/C=C/NC(C)CN(C)S; ΔE = 5 ± 1 kcal/mol; barrier 71 ± 1 kcal/mol

---

Start: CC1(N)CC=C(O)C1=N
1. CC1(N)CCC(=O)C1=N; ΔE = -2 ± 1 kcal/mol; barrier 76 ± 1 kcal/mol
2. C[C@@]12CC[C@@](O)(N1)C2=N; ΔE = 24 ± 1 kcal/mol; barrier 82 ± 2 kcal/mol
3. CC1(N)C=CC(O)=C1N; ΔE = 11 ± 1 kcal/mol; barrier 92 ± 1 kcal/mol
4. C/C=C(/O)C(=N)C(C)=N; ΔE = 16 ± 1 kcal/mol; barrier 98 ± 1 kcal/mol
5. CC(N)C/C=C(/O)C#N; ΔE = 12 ± 1 kcal/mol; barrier 102 ± 1 kcal/mol

---

Start: C[C@@H]1C=C(F)[C@@H](O)C1
1. CC1C=CC(F)=C1.O; ΔE = 10 ± 1 kcal/mol; barrier 68 ± 1 kcal/mol
2. CC1=CC(F)=CC1.O; ΔE = 7 ± 1 kcal/mol; barrier 68 ± 1 kcal/mol
3. C[C@H]1C[C@@H]2O[C@]2(F)C1; ΔE = 4 ± 1 kcal/mol; barrier 72 ± 1 kcal/mol
4. O[C@H]1C[C@@H]2C[C@@H]2[C@H]1F; ΔE = 8 ± 1 kcal/mol; barrier 84 ± 1 kcal/mol
5. CC(C)/C=C(/F)C=O; ΔE = 7 ± 1 kcal/mol; barrier 90 ± 1 kcal/mol
6. CC(/C=C/F)CC=O; ΔE = 9 ± 1 kcal/mol; barrier 91 ± 1 kcal/mol
7. C[C@H]1C[C@@]2(O)[C@@H]1[C@H]2F; ΔE = 28 ± 1 kcal/mol; barrier 97 ± 2 kcal/mol

---

Start: C=C(N)CN.CC1(C)OC1N
1. CC(C)(C=N)OC(C)(N)CN; ΔE = -23 ± 1 kcal/mol; barrier 26 ± 1 kcal/mol

---

Start: C[C@@H]1C[C@]1(Cl)NO
1. CC1C/C1=N\O.Cl; ΔE = 19 ± 1 kcal/mol; barrier 42 ± 1 kcal/mol
2. CC(C)/C(Cl)=[NH+]\[O-]; ΔE = -8 ± 1 kcal/mol; barrier 47 ± 1 kcal/mol
3. CC(CO)C(=N)Cl; ΔE = -51 ± 1 kcal/mol; barrier 54 ± 2 kcal/mol

---

Start: OC1C=C1CCl
1. C=C=CC=O.Cl; ΔE = -13 ± 1 kcal/mol; barrier 31 ± 1 kcal/mol
2. O=C/C=C/CCl; ΔE = -40 ± 1 kcal/mol; barrier 31 ± 1 kcal/mol
3. C=C(C=O)CCl; ΔE = -41 ± 1 kcal/mol; barrier 36 ± 1 kcal/mol
4. OC1(CCl)C=C1; ΔE = -2 ± 1 kcal/mol; barrier 55 ± 1 kcal/mol
5. ClC=C1C=C1.O; ΔE = 21 ± 1 kcal/mol; barrier 64 ± 1 kcal/mol

---

Start: OC1=C[C@@H]2O[C@H]12.O[C@H]1[C@H]2C[C@]21Br
1. O[C@]1(O[C@H]2[C@H]3C[C@]32Br)C[C@@H]2O[C@@H]21; ΔE = -41 ± 1 kcal/mol; barrier 27 ± 1 kcal/mol